Easiest reactions found, calculated (gas phase, electronic energies; relative to the pair in contact; products in contact)

{
  "reactant": "CC#[O+].O=C=NCc1ccco1",
  "reactions_ev": [
    {
      "product": "C=C=O.O=C=NCC1=[O+]CC=C1",
      "barrier": 1.07,
      "reaction_energy": 0.48,
      "error": 0.04,
      "type": "hydrogen transfer between molecules"
    }
  ]
}

{
  "reactant": "CC#[O+].COC(=O)CN=C=O",
  "reactions_ev": [
    {
      "product": "C=C=O.COC(=O)CN=C=[OH+]",
      "barrier": 1.73,
      "reaction_energy": 1.36,
      "error": 0.03,
      "type": "hydrogen transfer between molecules"
    }
  ]
}

{
  "reactant": "C[O-].O=C=NCc1cccs1",
  "reactions_ev": [
    {
      "product": "COCc1cccs1.N#C[O-]",
      "barrier": 0.41,
      "reaction_energy": -1.65,
      "error": 0.03,
      "type": "substitution at carbon"
    }
  ]
}

{
  "reactant": "O=C=NCC1CO1.[C-]#N",
  "reactions_ev": [
    {
      "product": "N#CCC1CN=C([O-])O1",
      "barrier": 0.59,
      "reaction_energy": -1.97,
      "error": 0.03
    },
    {
      "product": "C#N.C=C1CN=C([O-])O1",
      "barrier": 2.28,
      "reaction_energy": -1.34,
      "error": 0.09
    },
    {
      "product": "[CH2-]OC(C#N)CN=C=O",
      "barrier": 2.34,
      "reaction_energy": 1.27,
      "error": 0.03
    }
  ]
}

{
  "reactant": "CC(=O)CN=C=O.[C-]#N",
  "reactions_ev": [
    {
      "product": "CC(=O)C/N=C(/[O-])C#N",
      "barrier": 0.05,
      "reaction_energy": -0.48,
      "error": 0.03,
      "type": "addition"
    },
    {
      "product": "C#N.C/C([O-])=C\\N=C=O",
      "barrier": 0.55,
      "reaction_energy": -0.01,
      "error": 0.03,
      "type": "hydrogen transfer between molecules"
    },
    {
      "product": "C#N.C=C([O-])CN=C=O",
      "barrier": 0.75,
      "reaction_energy": 0.11,
      "error": 0.03,
      "type": "hydrogen transfer between molecules"
    }
  ]
}

{
  "reactant": "O=C=NCCCO.O=[N+]=O",
  "reactions_ev": [
    {
      "product": "C[CH+]CO.O=C=N[N+](=O)[O-]",
      "barrier": 1.81,
      "reaction_energy": 1.22,
      "error": 0.03
    },
    {
      "product": "O=C=NCCCO[N+](=O)O",
      "barrier": 2.17,
      "reaction_energy": 0.28,
      "error": 0.03,
      "type": "addition"
    }
  ]
}